Computed reactant, transition state and product (gas phase, electronic energies; machine-learned potential, ±3 kJ/mol)

CC#CC(C)(Cl)C=O → C=C(C#CC)C=O.Cl (loss of hydrogen chloride)

Start (Å)
C -2.61 -0.04 -1.57
C -1.43 -0.04 -0.71
C -0.46 -0.01 0.01
C 0.74 -0.03 0.83
C 1.60 1.21 0.66
Cl 0.27 -0.21 2.57
C 1.51 -1.32 0.53
O 2.65 -1.32 0.14
H -2.58 0.80 -2.26
H -3.51 0.05 -0.97
H -2.66 -0.96 -2.15
H 1.91 1.28 -0.37
H 1.02 2.09 0.93
H 2.48 1.13 1.30
H 0.94 -2.24 0.72

Saddle point (Å), 218 kJ/mol above the start
C -2.60 -0.32 -1.70
C -1.33 -0.16 -1.02
C -0.28 -0.02 -0.43
C 0.94 0.08 0.24
C 1.65 1.28 0.42
Cl 0.17 0.44 2.82
C 1.51 -1.19 0.85
O 2.69 -1.31 1.02
H -2.74 0.45 -2.45
H -3.41 -0.24 -0.97
H -2.67 -1.30 -2.17
H 1.34 2.13 -0.17
H 1.13 1.35 1.53
H 2.70 1.17 0.65
H 0.78 -1.98 1.05

Product (Å), 48 kJ/mol from the start
C -2.67 -0.30 -1.57
C -1.32 -0.15 -1.02
C -0.21 -0.01 -0.58
C 1.10 0.07 -0.01
C 1.83 1.19 0.05
Cl 0.00 0.87 3.42
C 1.66 -1.21 0.55
O 2.74 -1.27 1.09
H -2.86 0.47 -2.32
H -3.41 -0.20 -0.78
H -2.79 -1.27 -2.03
H 1.47 2.12 -0.35
H 0.52 1.03 2.26
H 2.81 1.15 0.50
H 1.01 -2.09 0.44

Changing bonds at start, saddle and product (Å; atoms numbered as listed): C4–Cl6 1.81, 2.71, 3.69; C5–H13 1.09, 1.23, 2.57; Cl6–H13 2.92, 1.85, 1.28